Lowest calculated barriers found (gas phase, electronic energies; products apart; closed-shell steps only; from a machine-learned potential, ±0.7 kcal/mol)

Reactant: C=CON1C=CO1
Product: C=CO/N=C/C=O
Barrier: 4.1 kcal/mol
Reaction energy: -61.5 kcal/mol

Reactant: C=CON1C=CO1
Product: O=CCC1C=NO1
Barrier: 18.1 kcal/mol
Reaction energy: -57.4 kcal/mol

* * *

Reactant: CC(=O)N(C)C[Si](C)(C)C
Product: CN1C[Si](C)(C)OC1(C)C
Barrier: 60.4 kcal/mol
Reaction energy: -12.8 kcal/mol

Reactant: CC(=O)N(C)C[Si](C)(C)C
Product: C=C(O)N(C)C[Si](C)(C)C
Barrier: 63.6 kcal/mol
Reaction energy: 25.3 kcal/mol

Reactant: CC(=O)N(C)C[Si](C)(C)C
Product: C/N=C(\C)OC[Si](C)(C)C
Barrier: 67.8 kcal/mol
Reaction energy: 18.5 kcal/mol

Reactant: CC(=O)N(C)C[Si](C)(C)C
Product: CC[Si](C)(C)N(C)C(C)=O
Barrier: 85.0 kcal/mol
Reaction energy: -18.5 kcal/mol

Reactant: CC(=O)N(C)C[Si](C)(C)C
Product: C=NC[Si](C)(C)C.CC=O
Barrier: 89.4 kcal/mol
Reaction energy: 36.5 kcal/mol

Reactant: CC(=O)N(C)C[Si](C)(C)C
Product: C=[Si](C)C.CC(=O)N(C)C
Barrier: 93.4 kcal/mol
Reaction energy: 51.5 kcal/mol

Reactant: CC(=O)N(C)C[Si](C)(C)C
Product: CC(C)=O.CN1C[Si]1(C)C
Barrier: 95.2 kcal/mol
Reaction energy: 44.1 kcal/mol

Reactant: CC(=O)N(C)C[Si](C)(C)C
Product: C/N=C/[Si](C)(C)C.C[C]O
Barrier: 99.7 kcal/mol
Reaction energy: 87.7 kcal/mol

* * *

Reactant: B/N=C1/NCC2C=C12
Product: BNC1=NCC2C=C12
Barrier: 40.4 kcal/mol
Reaction energy: -14.9 kcal/mol

* * *

Reactant: CCC(C#CF)OCCN
Product: CCC=C=CF.NCC=O
Barrier: 39.1 kcal/mol
Reaction energy: -8.9 kcal/mol

Reactant: CCC(C#CF)OCCN
Product: C=C.NCCOC=C=CF
Barrier: 52.3 kcal/mol
Reaction energy: 10.8 kcal/mol

Reactant: CCC(C#CF)OCCN
Product: CC/C(=C/[C]F)OCCN
Barrier: 59.3 kcal/mol
Reaction energy: 9.1 kcal/mol

Reactant: CCC(C#CF)OCCN
Product: C=CN.CCC(O)C#CF
Barrier: 74.0 kcal/mol
Reaction energy: 12.0 kcal/mol